[4+2] cycloaddition, calculated (gas phase, no zero-point energy; relative to separate molecules)

(barrier, reaction energy; kcal/mol)
C=C(C#N)CN.NC1C=CC1=O → N#C[C@@]1(CN)COC2=C[C@@H]1[C@H]2N: 53.4 ± 0.8, +38.4 ± 0.8
C=CC#CPN1OS1.N#CC1(Br)C=C1 → N#C[C@@]1(Br)[C@@H]2C(PN3OS3)=C=CC[C@@H]21: 18.9 ± 1.0, -37.8 ± 1.0
C=CC#CPN1OS1.N#CC1(Br)C=C1 → N#C[C@]1(Br)[C@@H]2C(PN3OS3)=C=CC[C@@H]21: 17.1 ± 1.0, -40.3 ± 1.0
CC(=O)N=S.N/C=C/SC=O → CC1=NSOC(S/C=C/N)O1: 3.3 ± 2.1, -22.1 ± 2.1
C/C=N\C(=O)O.O=C(S)CCS → C[C@@H]1N=C(O)O[C@](S)(CCS)O1: 26.0 ± 0.8, -3.8 ± 0.8
C#CCC(=S)Br.Nc1cnccn1 → NC1=N[C@@H]2C=N[C@H]1C(CC(=S)Br)=C2: 26.1 ± 0.9, -28.5 ± 0.9
O=NC1=C(O)C1.OC1C=CCC1 → O[C@@H]1CC[C@H]2[C@@H]1ON=C1C[C@@]12O: 16.0 ± 0.8, -49.9 ± 0.8
C=C(C#N)CN.NC1C=CC1=O → N#C[C@@]1(CN)COC2=C[C@H]1[C@H]2N: 54.5 ± 0.9, +38.0 ± 0.8
C=CC(=C)OCl.O=C(F)C(=O)C1=NOS1 → O=C(C1=NOS1)C1(F)CC(OCl)=CCO1: 17.8 ± 1.1, -23.5 ± 1.1
C/C=C1/NS1.C=CC(=C)ON → C[C@@H]1CC=C(ON)C[C@@]12NS2: 24.3 ± 0.8, -55.0 ± 0.8